Calculated reactions, lowest barriers found (electronic energies, gas phase; products apart; closed-shell steps only; from a machine-learned potential)

{"reactant": "C=NCC(=O)C(=C)CO", "reactions_kj_mol": [{"product": "C=NCCC(=C=O)CO", "reaction_energy": 8, "barrier": 203, "error": 3, "type": "[3,3] sigmatropic shift"}, {"product": "C=C1COCNCC1=O", "reaction_energy": -42, "barrier": 229, "error": 3}, {"product": "C=C=C(O)CN=C.C=O", "reaction_energy": 192, "barrier": 234, "error": 3, "type": "loss of formaldehyde"}, {"product": "C=C(CO)C1C=NCO1", "reaction_energy": -8, "barrier": 247, "error": 3}, {"product": "CC1(CO)CN=CC1=O", "reaction_energy": -102, "barrier": 285, "error": 3}, {"product": "O=C1C=NCCC1CO", "reaction_energy": -95, "barrier": 314, "error": 3}]}
{"reactant": "C[C@@H]1[C@@H](C)CC[C@@H]1F", "reactions_kj_mol": [{"product": "C[C@H]1C=CC[C@@H]1C.F", "reaction_energy": 60, "barrier": 237, "error": 2, "type": "loss of hydrogen fluoride"}, {"product": "C[C@@H]1CCCC[C@@H]1F", "reaction_energy": -19, "barrier": 494, "error": 9}]}
{"reactant": "C/C=C(\\C)[C@@H](P)[C@@H](C)C(C)=O", "reactions_kj_mol": [{"product": "C=C1[C@@H](P)[C@@H](C)[C@](C)(O)[C@@H]1C", "reaction_energy": -16, "barrier": 186, "error": 3}, {"product": "CC(=O)[C@@H]1C[C@H](C)[C@@H](C)[C@H]1P", "reaction_energy": -67, "barrier": 430, "error": 3}]}